Lowest calculated barriers found (gas phase, no zero-point energy; relative to separate molecules; ±0.7 kcal/mol)

From C=C(C)C1=CC1C(=O)F

| product | barrier (kcal/mol) | reaction energy (kcal/mol) | kind |
|---|---|---|---|
| CC1=C=CC=C(F)OC1 | 37.8 | 14.6 | [3,3] sigmatropic shift |
| CC(CC(=O)F)=C1C=C1 | 67.4 | 13.2 | [1,5] shift of a group |
| C=C(C)C1=CC/1=C(/O)F | 86.3 | 36.1 | [1,3] hydrogen shift |

* * *

From C#CC(S)N=N.C=C(C=O)NP

| product | barrier (kcal/mol) | reaction energy (kcal/mol) | kind |
|---|---|---|---|
| C=C(C/C(C=O)=N/P)C(S)N=N | 30.5 | -34.1 | addition |
| C=C(C/C(C=O)=N\P)C(S)N=N | 38.9 | -36.9 | addition |

* * *

From N[C@@]12CCC(=O)[C@]1(N)SC2

| product | barrier (kcal/mol) | reaction energy (kcal/mol) | kind |
|---|---|---|---|
| N=C1CCC(O)=C(N)SC1 | 40.7 | 9.3 |  |
| C=C(N)CCC(=O)C(N)=S | 58.9 | 2.6 |  |